Calculated barriers (gas phase, electronic energies; closed-shell steps only)

C=N[C@@]1(C)CO[C@@H]1Cl

| product | barrier (kJ/mol) | kind |
|---|---|---|
| C=NC(=C)C.O=CCl | 231 ± 2 | retro-[2+2] cycloaddition |
| C=N/C(C)=C/Cl.C=O | 291 ± 9 | retro-[2+2] cycloaddition |
| C=NC(C)(C=O)CCl | 299 ± 2 |  |
| C=N[C@@H]1OC[C@@]1(C)Cl | 303 ± 2 |  |